Isomers by computed energy, kcal/mol (electronic energies, gas phase; best shapes found; machine-learned potential, ±0.6 kcal/mol)

| isomer | energy |
|---|---|
| Cc1ncccc1F | 0 |
| C=C1N=CCC=C1F | 28 |
| F[C@]12C=CC=N[C@H]1C2 | 38 |
| Cc1[nH+][c-]ccc1F | 46 |
| C[C@]12N=C[C@@H]3[C@H]1[C@@]32F | 71 |
| CC1=NC=C=CC1F | 80 |

| isomer | energy |
|---|---|
| CO[C@]1(N)NNCC[C@@]1(C)N | 0 |
| COC(=N)NNCC[C-](C)[NH3+] | 66 |
| CO[C@]1(N)[NH2+]N[CH-]C[C@@]1(C)N | 71 |